Lowest calculated barriers found (electronic energies, gas phase; relative to separate molecules; ±0.7 kcal/mol)

Start: C/N=C/NC(C)=O.C=CO
1. C/N=C/NC(C)(O)CC=O; Ea = 29.8 kcal/mol   reaction energy -11.1 kcal/mol
2. C=N[C@@H](NC(C)=O)[C@H](C)O; Ea = 41.0 kcal/mol   reaction energy -19.7 kcal/mol
3. C=C(N/C=N/C)OCCO; Ea = 62.4 kcal/mol   reaction energy 14.0 kcal/mol